Computed activation energies (gas phase, electronic energies; from a machine-learned potential)

COCCOC(C)Br

| product | barrier (kcal/mol) | kind |
|---|---|---|
| Br.C=COCCOC | 38.9 ± 0.6 | loss of hydrogen bromide |
| C=COC(C)Br.CO | 73.7 ± 0.6 | loss of methanol |
| C=COC.CC(O)Br | 74.7 ± 0.6 |  |

* * *

C=CC1CC(=O)C1

| product | barrier (kcal/mol) | kind |
|---|---|---|
| C=C1CC=CCO1 | 41.6 ± 0.3 | [3,3] sigmatropic shift |
| C=C=O.C=CC=C | 43.3 ± 0.3 | retro-[2+2] cycloaddition |
| O=C1C[C@@H]2C[C@@H]2C1 | 73.7 ± 2.0 |  |
| C=CC1C=C(O)C1 | 80.6 ± 0.3 |  |
| C=CC(C)C=C=O | 81.0 ± 0.3 |  |
| C=C1CC1CC=O | 95.7 ± 2.0 |  |

* * *

C=CCPCC

| product | barrier (kcal/mol) | kind |
|---|---|---|
| C=CC.CC=P | 43.7 ± 0.4 | loss of propene |
| CCP1CC1C | 59.7 ± 2.0 |  |
| C.C=CCP=C | 90.2 ± 2.0 | loss of methane |